Computed activation energies (gas phase, electronic energies; relative to separate molecules; closed-shell steps only)

C#CCC(C)S.C1[SiH2]P1
* C=C(CC(C)S)P1C[SiH2]1, barrier 184 ± 3 kJ/mol
* C=C(C[C@@H](C)S)[Si@@H]1CP1, barrier 196 ± 3 kJ/mol

* * *

CO[C@@]1(ON)OCC(=N)[C@H]1C
* CCC(OC)(ON)OCC#N, barrier 410 ± 3 kJ/mol
* CCC1(OC)OCC(=N)NO1, barrier 479 ± 3 kJ/mol

* * *

C/C(O)=N/CNC(S)CF
* C/C(O)=N/C[NH2+]C([S-])CF, barrier 136 ± 3 kJ/mol
* CC(=O)NCNC(S)CF, barrier 157 ± 3 kJ/mol
* C=C(S)NC/N=C(/C)O.F, barrier 278 ± 3 kJ/mol
* C=C(O)NCNC(S)CF, barrier 284 ± 3 kJ/mol

* * *

CC[C@@H]1C(=O)O[C@@]1(P)CC
* CC/C=C(\P)CC.O=C=O, barrier 152 ± 3 kJ/mol
* CCC(=O)P.CCC=C=O, barrier 229 ± 3 kJ/mol
* CC[C@@H]1O[C@@]1(P)CC.[C-]#[O+], barrier 368 ± 3 kJ/mol

* * *

C/C=C(/C(=O)CO)C(C)(C)C
* C/C=C\C(C)(C)C.C=O.[C-]#[O+], barrier 268 ± 2 kJ/mol

* * *

N/C=N\O/C=C1/CC=N1
* N/C=N\C1(C=O)CC=N1, barrier 129 ± 9 kJ/mol
* N#CN.[O-]/C=C1/CC=[NH+]1, barrier 251 ± 3 kJ/mol

* * *

CCCC#CNC
* C=C.C=C=CNC, barrier 248 ± 2 kJ/mol

* * *

CP1=CC=CC=1CN
* CC1(CN)C=CC=P1, barrier 159 ± 2 kJ/mol
* CC1C=CC(CN)=P1, barrier 172 ± 2 kJ/mol
* CP1CC=CC12CN2, barrier 312 ± 3 kJ/mol
* C=P1=C(CN)C=CC1, barrier 316 ± 9 kJ/mol
* C=P1=CC=CC1CN, barrier 322 ± 9 kJ/mol
* CP1C=CCC12CN2, barrier 322 ± 2 kJ/mol
* CP1CC=C/C1=C/N, barrier 332 ± 2 kJ/mol
* C=N.CP1=CC=CC=1, barrier 378 ± 2 kJ/mol